Calculated reaction energies (electronic energies, gas phase; products apart; closed-shell steps only; ±2 kJ/mol)

N/N=C/C1CC1

| product | reaction energy (kJ/mol) | kind |
|---|---|---|
| C=C/C=C\NN | 5 |  |
| N.N#CC1CC1 | -85 | loss of ammonia |
| C/C=C/C=N/N | -47 |  |

COC(=O)/C=N/N

| product | reaction energy (kJ/mol) | kind |
|---|---|---|
| COC(=O)C#N.N | -42 | loss of ammonia |
| COC(=O)CN=N | 27 | [1,3] hydrogen shift |
| COC(O)=C=NN | 193 | [1,3] hydrogen shift |
| CO/C(O)=C\N=N | 112 | [1,5] hydrogen shift |
| C=O.N/N=C/[C]O | 350 | loss of formaldehyde |